Loss of methanol, calculated barrier and reaction energy (gas phase, no zero-point energy; products apart; closed-shell steps only; machine-learned potential, ±3 kJ/mol)

barrier, reaction energy in kJ/mol
C#C/C(CC(=O)Cl)=C(\N)OC | C#CC(=C=N)CC(=O)Cl.CO | 258 | 137
C=C(S)[C@H]1C[C@]1(OC)SC | C=C(S)C1C=C1SC.CO | 327 | 165
C=C(C)N1CC(C)N(OC)C1 | C=C(C)N1C=NC(C)C1.CO | 429 | -129
CO[C@H](C)[C@@](C)(N)C(C)=O | C=CC(C)(N)C(C)=O.CO | 291 | 84
CON(CCF)CN=O | CO.O=NC/N=C\CF | 256 | -58
C=CC(C)(CF)OC | C=CC(=C)CF.CO | 290 | 59